Computed activation energies (gas phase, no zero-point energy; relative to the pair in contact; machine-learned potential, ±1.6 kJ/mol)

{"reactant": "C=C/C=C/OC(C)=O.[C-]#N", "reactions_kj_mol": [{"product": "C=C/C=C/OC(C)([O-])C#N", "barrier": 39, "type": "addition"}, {"product": "C#N.C=C/C=C/OC(=C)[O-]", "barrier": 51, "type": "hydrogen transfer between molecules"}, {"product": "C=CC(C#N)[CH-]OC(C)=O", "barrier": 128, "type": "addition"}]}

{"reactant": "C=C/C=C/C1CO1.C[O-]", "reactions_kj_mol": [{"product": "C=C/C=[C-]/C1CO1.CO", "barrier": 24, "type": "hydrogen transfer between molecules"}, {"product": "C=C[CH-]/C=C1/CO1.CO", "barrier": 29, "type": "hydrogen transfer between molecules"}, {"product": "C=C/C=C/C([O-])COC", "barrier": 39}, {"product": "C=C/C=C/C(C[O-])OC", "barrier": 46}, {"product": "C=C[CH-]/C=C\\OCOC", "barrier": 182}]}